Calculated reaction path (electronic energies, gas phase; ±0.03 eV)

CS/N=C(\CC(C)O)NC=O → CS/N=C(CC(C)O)/N=C/O ([1,3] hydrogen shift)

Reactant (Å):
C -1.064 -3.032 2.048
S -1.073 -1.303 1.584
N 0.263 -1.372 0.543
C 0.765 -0.293 0.079
C 0.298 1.114 0.309
C -0.577 1.622 -0.842
C -0.949 3.075 -0.643
O -1.793 0.901 -0.921
N 1.858 -0.389 -0.789
C 2.456 -1.554 -1.209
O 3.401 -1.563 -1.962
H -1.205 -3.656 1.170
H -0.133 -3.284 2.547
H -1.896 -3.170 2.735
H -0.274 1.164 1.237
H 1.169 1.766 0.412
H -0.021 1.514 -1.781
H -1.494 3.189 0.292
H -1.588 3.407 -1.457
H -0.059 3.702 -0.615
H -1.612 -0.044 -0.902
H 2.259 0.461 -1.150
H 1.987 -2.449 -0.791

Transition state (Å), 1.94 eV above it:
C -1.135 -3.005 2.134
S -1.111 -1.279 1.659
N 0.207 -1.377 0.596
C 0.713 -0.303 0.114
C 0.269 1.109 0.338
C -0.574 1.626 -0.832
C -0.942 3.080 -0.641
O -1.794 0.911 -0.943
N 1.787 -0.419 -0.774
C 2.400 -1.505 -1.182
O 3.321 -1.157 -1.993
H -1.293 -3.633 1.263
H -0.211 -3.276 2.636
H -1.970 -3.119 2.823
H -0.318 1.177 1.255
H 1.155 1.737 0.438
H 0.008 1.513 -1.753
H -1.504 3.201 0.285
H -1.563 3.416 -1.467
H -0.049 3.700 -0.597
H -1.613 -0.033 -0.947
H 2.744 -0.028 -1.620
H 2.189 -2.528 -0.899

Product (Å), at 0.47 eV:
C -1.002 -3.121 1.998
S -1.060 -1.370 1.628
N 0.254 -1.343 0.564
C 0.701 -0.226 0.121
C 0.169 1.142 0.418
C -0.682 1.665 -0.743
C -1.071 3.111 -0.531
O -1.895 0.934 -0.861
N 1.784 -0.197 -0.794
C 2.334 -1.294 -1.118
O 3.354 -1.327 -1.977
H -1.137 -3.704 1.092
H -0.059 -3.374 2.476
H -1.823 -3.317 2.686
H -0.435 1.139 1.326
H 1.021 1.808 0.554
H -0.100 1.571 -1.664
H -1.623 3.214 0.402
H -1.707 3.449 -1.346
H -0.184 3.743 -0.490
H -1.701 -0.007 -0.855
H 3.522 -0.412 -2.238
H 2.054 -2.277 -0.755

Changing bonds at start, saddle and product (Å; atoms numbered as listed): N9–H22 1.01, 1.34, 2.27; O11–H22 2.46, 1.32, 0.97